Calculated relative energies of isomers, kcal/mol (gas phase, electronic energies; best shapes found; machine-learned potential, ±0.5 kcal/mol)

C=CCCC(C)OP(=O)(O)O < CC(CC1CC1)OP(=O)(O)O < CC1CC2(CC2)P(O)(O)(O)O1 < CC(CC1CC1)[OH+]P(=O)([O-])O
0.0, 5.3, 27.9, 33.9

CCPC(=O)CC < CCC1OP1CC < CC/P=C(/O)CC < C/C=C(/O)PCC
0.0, 5.1, 9.0, 11.7

O=C1C(S)=CC1F < O=C1C=CC1(F)S < OC1(F)C=CC1=S < O=C(F)C1(S)C=C1 < [O-]/C(F)=C/C=C=[SH+] < [O-]C1(F)C=CC1=[SH+]
0.0, 4.0, 4.8, 15.2, 25.4, 43.7

CC#C/C=C(C)\C=C(\C)N < CC#C/C=C(C)/C=C(\C)N < CC#C[C@@H]1C(C)=C[C@@]1(C)N < CC#C[C@@H]1[C@H](C)[C@H]2N[C@@]12C < CC#C[C-]1C(C)=CC1(C)[NH3+]
0.0, 2.3, 15.0, 26.5, 67.8

O=C(F)C(F)S < OC(F)(F)C=S < O=CC(F)(F)S < FC1(F)OC1S
0.0, 4.9, 12.9, 24.1

CCC(=O)OC(=O)F < CC(=O)COC(=O)F < CC(C=O)OC(=O)F < C=CC(O)OC(=O)F < C[C@@H]1O[C@H]1OC(=O)F
0.0, 8.3, 12.7, 18.3, 30.0